Calculated relative energies of isomers, kcal/mol (electronic energies, gas phase; best shapes found; ±0.6 kcal/mol)

isomer,energy
COCC(=O)C(C)CCl,0.0
C/C=C/C(O)(Cl)COC,7.6
COCC(O)/C(C)=C/Cl,10.9
COC[C@@]1(O)[C@H](C)[C@H]1Cl,18.8

---

isomer,energy
C/N=C(\O)C(NCl)OC(C)C,0.0
CN/C(O)=C(/NCl)OC(C)C,9.2
CN[C@@]1(O)[C@@H](OC(C)C)N1Cl,18.8